[R]CC(=O)Cl with borohydride (loss of chloride): calculated barriers for 14 substituents R (gas phase, electronic energies; relative to the pair in contact; products in contact; lowest routes found; from a machine-learned potential)

R = 4-methylphenyl: Cc1ccc(CC(=O)Cl)cc1.[BH4-] → B.Cc1ccc(CC=O)cc1.[Cl-]

R,barrier / kJ/mol,reaction energy / kJ/mol
chloromethyl,18 ± 2,-11 ± 2
trifluoromethoxy,24 ± 3,-24 ± 3
cyanomethyl,28 ± 2,1 ± 2
acetoxy,28 ± 3,-11 ± 3
H,29 ± 2,-12 ± 2
4-(trifluoromethyl)phenyl,31 ± 4,-6 ± 5
4-methylphenyl,31 ± 4,-17 ± 4
4-chlorophenyl,33 ± 4,-18 ± 4
dimethylamino,34 ± 2,-5 ± 3
methoxymethyl,35 ± 2,5 ± 2
hydroxy,36 ± 2,21 ± 2
tert-butyl,37 ± 3,-11 ± 3
dimethylphosphino,48 ± 2,-3 ± 2
2-hydroxyethyl,54 ± 2,-2 ± 2